Easiest reactions found, calculated (electronic energies, gas phase; products apart; closed-shell steps only)

reaction, barrier, reaction energy (kcal/mol)
CC1(C)CNC(N(O)F)S1>>CC1(C)CNC(N=O)S1.F  33.0 ± 0.8  -17.5 ± 0.7
CC1(C)CNC(N(O)F)S1>>CC1(C)CN/C(=N\O)S1.F  47.0 ± 0.7  -41.4 ± 0.7
CC1(C)CNC(N(O)F)S1>>CC1(C)CN/C(=N/O)S1.F  48.5 ± 0.7  -40.5 ± 0.7
CC1(C)CNC(N(O)F)S1>>CC(C)(S)C/N=C/N(O)F  56.1 ± 0.7  +15.7 ± 0.7
CC1(C)CNC(N(O)F)S1>>CC1(C)CNC(O)N(F)S1  64.5 ± 0.7  -20.9 ± 0.7
CCSC(O)(CC)CCN>>CCSCC(C)(O)CCN  96.5 ± 0.7  +3.6 ± 0.7
CCSC(O)(CC)CCN>>C=N.CCSC(C)(O)CC  108.0 ± 0.7  +24.3 ± 0.7
CBCOC(O)=S>>CBCOC(=O)S  29.5 ± 0.5  -5.2 ± 0.5
CBCOC(O)=S>>CBCO.O=C=S  43.7 ± 0.5  -3.8 ± 0.5
CO/C(C)=C(Cl)\C=N/O>>COC(C)/C(Cl)=C\N=O  39.8 ± 0.7  +11.1 ± 2.1